Isomers, calculated energies in kcal/mol (gas phase, no zero-point energy; best shapes found; from a machine-learned potential)

C[C@@H]1CCC(S)=C[C@@H]1C < CCC1CC=C(S)CC1 < C[C@@H]1[C@H]2CC[C@@H](S)[C@@H]1C2 < CC[C@H]1C[C@@H](C=S)[C@@H]1C
0.0, 0.5 ± 0.6, 11.7 ± 0.6, 23.1 ± 0.6

---

CC(=N)CCF < CC1(F)CCN1 < C=C(F)CCN
0.0, 7.2 ± 0.4, 7.6 ± 0.4

---

BrC1CC=NCO1 < BrCC1C=NCO1 < C=NC(Br)CC=O < C=N/C=C\C(O)Br < OC/N=C\C=C\Br
0.0, 2.1 ± 0.5, 8.2 ± 0.5, 11.6 ± 0.5, 17.2 ± 0.5

---

[BH3-][N+]1=C(C)OCC=N1 < BC1(C)N=NCCO1 < [BH3-]CC1=[O+]CCN=N1
0.0, 19.1 ± 0.6, 36.6 ± 0.6

---

CCN=C=C(F)CC < CCN1[C]C(F)CC1 < CCN(C#CF)CC < C/C=[N+](/[C-]=C/F)CC
0.0, 4.0 ± 0.6, 31.8 ± 0.6, 35.8 ± 0.6

---

C=N[SiH](Cl)C(C)C < C=N[C@@H](C)[Si@@H](C)Cl < C=N[Si@@H](C)[C@@H](C)Cl
0.0, 12.7 ± 0.5, 29.8 ± 0.5

---

CC(=O)NCNC(S)CF < C/C(O)=N/CNC(S)CF < C/C(O)=N/C[NH2+]C([S-])CF < C=C(O)NCNC(S)CF
0.0, 12.2 ± 0.7, 20.9 ± 0.7, 25.9 ± 0.7

---

C[C@@]12NC(=O)[C@@H]1CCO2 < C[C@@]12N=C(O)[C@@H]1CCO2 < CC1=NC(=O)C1CCO < CC(=N)OCCC=C=O
0.0, 12.1 ± 0.6, 18.3 ± 0.6, 18.4 ± 0.6

---

CCC1CCOC1=O < CCC1=C(O)OCC1 < CCC(=C=O)CCO
0.0, 24.7 ± 0.3, 34.9 ± 0.3

---

N[C@@H]1C[C@H](O)CCO1 < N[C@@H]1C[C@H](CO)CO1 < NCC(CO)CC=O < C=C(CO)CC(N)O < N=CCC(CO)CO < N/C=C/C(CO)CO
0.0, 2.9 ± 0.6, 5.3 ± 0.6, 10.1 ± 0.6, 11.3 ± 0.6, 15.3 ± 0.6